Computed reactions, easiest found (electronic energies, gas phase; reactants and products apart; closed-shell steps only; from a machine-learned potential)

Start: CC1=C(F)C(C)(C)C1P
* CC(C)=C(F)/C(C)=C\P, activation energy 151 ± 3 kJ/mol; reaction energy -24 ± 3 kJ/mol

* * *

Start: C=C1NCN=NC1(C)CC
* C=C1[N-]C[NH+]=NC1(C)CC, activation energy 301 ± 3 kJ/mol; reaction energy 165 ± 9 kJ/mol
* C=C=N.C=N/N=C(\C)CC, activation energy 322 ± 3 kJ/mol; reaction energy 119 ± 3 kJ/mol

* * *

Start: CSSC(=C=O)C(O)S
* CSSC(=C=O)C=S.O, activation energy 143 ± 3 kJ/mol; reaction energy 22 ± 3 kJ/mol
* CSSC(=C=O)C=O.S, activation energy 169 ± 3 kJ/mol; reaction energy 24 ± 3 kJ/mol
* CSS[C@H](C#[O+])[C@@H](O)[S-], activation energy 184 ± 3 kJ/mol; reaction energy 152 ± 3 kJ/mol
* CSS[C@H]1C(=O)S[C@H]1O, activation energy 194 ± 3 kJ/mol; reaction energy -66 ± 3 kJ/mol
* C=S.O=CC(=S)C(O)S, activation energy 204 ± 3 kJ/mol; reaction energy 135 ± 3 kJ/mol
* CSSC#CO.O=CS, activation energy 206 ± 3 kJ/mol; reaction energy 180 ± 3 kJ/mol
* CSSC#CO.OC=S, activation energy 218 ± 3 kJ/mol; reaction energy 184 ± 3 kJ/mol
* CSS[C@H]1C(=O)O[C@@H]1S, activation energy 271 ± 3 kJ/mol; reaction energy -57 ± 3 kJ/mol

* * *

Start: C#C[SiH3].OC1(OCl)CC1
* C#C[SiH2]OC1(OCl)CC1.[H][H], activation energy 156 ± 3 kJ/mol; reaction energy -73 ± 3 kJ/mol
* [SiH3]/C=C/OC1(OCl)CC1, activation energy 218 ± 3 kJ/mol; reaction energy -105 ± 3 kJ/mol

* * *

Start: C#CN1N=C=NC(N)S1
* C#C/N=[S+]/C(N)[N-]C#N, activation energy 9 ± 3 kJ/mol; reaction energy -89 ± 9 kJ/mol
* C#C/N=N/C#N.NC=S, activation energy 23 ± 3 kJ/mol; reaction energy -96 ± 3 kJ/mol

* * *

Start: C=C(C)NOCN(C)COC
* [CH-]=C(C)[NH2+]OCN(C)COC, activation energy 314 ± 3 kJ/mol; reaction energy 295 ± 3 kJ/mol

* * *

Start: CC(C)C=C=C1CCCC1
* C[C@H]1C[C@H]1C=C1CCCC1, activation energy 244 ± 9 kJ/mol; reaction energy -16 ± 2 kJ/mol
* C#CC1CCCC1.C=CC, activation energy 257 ± 2 kJ/mol; reaction energy 121 ± 2 kJ/mol
* C=CCC(=C)/C=C/C(C)C, activation energy 340 ± 9 kJ/mol; reaction energy 13 ± 2 kJ/mol
* CC1C=CC2(CCCC2)C1, activation energy 444 ± 2 kJ/mol; reaction energy -105 ± 2 kJ/mol

* * *

Start: O=C1CC12CC=N2
* C=C1CC=N1.[C-]#[O+], activation energy 145 ± 9 kJ/mol; reaction energy -94 ± 2 kJ/mol
* C=C/N=C1/CC1=O, activation energy 146 ± 2 kJ/mol; reaction energy 11 ± 2 kJ/mol
* C=C1CC=NC1=O, activation energy 184 ± 2 kJ/mol; reaction energy -246 ± 2 kJ/mol
* O=C=C1CC=NC1, activation energy 199 ± 9 kJ/mol; reaction energy -189 ± 2 kJ/mol
* CC(=O)C1=NC=C1, activation energy 251 ± 2 kJ/mol; reaction energy 14 ± 2 kJ/mol
* O=C1CC2CC1=N2, activation energy 279 ± 9 kJ/mol; reaction energy 148 ± 9 kJ/mol
* [C-]#[N+]C1(C)CC1=O, activation energy 314 ± 2 kJ/mol; reaction energy -37 ± 2 kJ/mol

* * *

Start: C=C=C[C@](C)(CC)[C@@H](C)N
* C=C/C=C(\C)CC.CC=N, activation energy 203 ± 3 kJ/mol; reaction energy 10 ± 3 kJ/mol
* C#CC.C=C(CC)C(C)N, activation energy 252 ± 3 kJ/mol; reaction energy 96 ± 3 kJ/mol
* C.C=C=CC(C)(C=N)CC, activation energy 355 ± 9 kJ/mol; reaction energy 63 ± 3 kJ/mol
* C=C=CC(C)CC.CC=N, activation energy 412 ± 3 kJ/mol; reaction energy 75 ± 3 kJ/mol
* C=C[C@@H]1N[C@H](C)[C@@]1(C)CC, activation energy 422 ± 3 kJ/mol; reaction energy -27 ± 3 kJ/mol

* * *

Start: O=C([C@@H](C[SiH3])OF)[C@H](Cl)CO
* F.O=C(C[SiH3])C(=O)C(Cl)CO, activation energy 151 ± 3 kJ/mol; reaction energy -333 ± 3 kJ/mol
* O=C([C@H](Cl)CO)[C@H](F)OC[SiH3], activation energy 179 ± 3 kJ/mol; reaction energy -274 ± 3 kJ/mol
* C=O.O/C(=C\Cl)C(C[SiH3])OF, activation energy 199 ± 3 kJ/mol; reaction energy 108 ± 3 kJ/mol
* O[C@@]1([C@@H](C[SiH3])OF)OC[C@H]1Cl, activation energy 229 ± 3 kJ/mol; reaction energy 34 ± 3 kJ/mol
* Cl.O=C(/C=C/O)C(C[SiH3])OF, activation energy 256 ± 3 kJ/mol; reaction energy 29 ± 3 kJ/mol

* * *

Start: C#C[C@](C)(N)C(=C)[C@@](C)(O)Cl
* C#CC(C)(N)C(=C)C(C)=O.Cl, activation energy 136 ± 3 kJ/mol; reaction energy 32 ± 3 kJ/mol
* C#C.C=C(C(C)=N)C(C)(O)Cl, activation energy 278 ± 3 kJ/mol; reaction energy 89 ± 3 kJ/mol

* * *

Start: N#CC(=O)[C@H](C#N)[C@@H]1CP1
* C1=PC1.N#CC(=O)C=C=N, activation energy 254 ± 3 kJ/mol; reaction energy 209 ± 3 kJ/mol
* C=C(P)C(C#N)C(=O)C#N, activation energy 256 ± 9 kJ/mol; reaction energy 24 ± 3 kJ/mol
* N#C[C@@H]1[C@@H]2CP2O[C@H]1C#N, activation energy 279 ± 3 kJ/mol; reaction energy -93 ± 3 kJ/mol
* N#C/C(O)=C(\C#N)C1CP1, activation energy 283 ± 3 kJ/mol; reaction energy -10 ± 3 kJ/mol
* C1=[PH]=C1.N#CC(=O)C=C=N, activation energy 307 ± 3 kJ/mol; reaction energy 237 ± 3 kJ/mol